Partners for CN(C)/C=C/B(O)O: lowest computed barriers found (electronic energies, gas phase; reactants and products apart; closed-shell steps only; ±0.8 kcal/mol)

ethanol: CCOC(CB(O)O)N(C)C, barrier 37.8 kcal/mol, ΔE -10.9 kcal/mol
diazomethane: CN(C)[C@H]1CN=N[C@@H]1B(O)O, barrier 21.2 kcal/mol, ΔE -24.5 kcal/mol
hydrazine: CN(C)C(CB(O)O)NN, barrier 47.2 kcal/mol, ΔE -16.0 kcal/mol
silane: CN(C)/C=C/BO.O[SiH3], barrier 33.0 kcal/mol, ΔE 9.6 kcal/mol
pyrrole: C[N+](C)=CCB([O-])O.c1cc[nH]c1, barrier 30.9 kcal/mol, ΔE 24.5 kcal/mol
methanethiol: CSC(CB(O)O)N(C)C, barrier 31.3 kcal/mol, ΔE -10.8 kcal/mol